Computed reactions and their energies (gas phase, no zero-point energy; relative to separate molecules; products apart, ions in contact; closed-shell steps only)

Reactions of OC1=CC(N=S)C1
1. C=C(O)/C=C/N=S; energy change -60 ± 9 kJ/mol
2. C=C(O)/C=C\N=S; energy change -77 ± 9 kJ/mol
3. OC1=C[C@@H]2[C@H]1N2S; energy change 76 ± 9 kJ/mol
4. OC1=C[C@@H]2NS[C@H]12; energy change -31 ± 9 kJ/mol
5. CC(C=C=O)N=S; energy change -49 ± 9 kJ/mol

---

Reactions of CNC(=N)[C@@H]1N[C@@H]1C
1. C/C=[NH+]\[CH-]C(=N)NC; energy change 48 ± 2 kJ/mol
2. C/N=C(/N)[C@@H]1N[C@@H]1C; energy change 24 ± 2 kJ/mol
3. C/C=C(/N)C(=N)NC; energy change -50 ± 2 kJ/mol
4. C=CC(N)C(=N)NC; energy change -26 ± 2 kJ/mol
5. CC1CN1.CN=C=N; energy change 121 ± 2 kJ/mol

---

Reactions of CCN(C)CN(C)C
1. C/C=N/C.CN(C)C; energy change 52 ± 2 kJ/mol

---

Reactions of CC/C(C)=C/N=C/OC
1. CCC(C)[C]/N=C\OC; energy change 184 ± 3 kJ/mol
2. C=O.[CH]N/C=C(\C)CC; energy change 267 ± 3 kJ/mol

---

Reactions of CCCO/N=C(\Br)C=N
1. C=CC.N=CC(Br)N=O; energy change 164 ± 3 kJ/mol
2. CCCONC(Br)=C=N; energy change 124 ± 3 kJ/mol
3. C#[NH+].CCC[O-].N#CBr; energy change 372 ± 9 kJ/mol

---

Reactions of CC1CN=C1S.C[SiH](C)CN
1. CC1CN=C1[S-].C[SiH](C)C[NH3+]; energy change -47 ± 3 kJ/mol

---

Reactions of C=C/[O+]=C(\O)[BH2-]O
1. BO.CC=O.[C-]#[O+]; energy change -124 ± 2 kJ/mol

---

Reactions of CC(C)=C(CCO)C/N=C/N
1. CC(C)=C(CCO)CNC=N; energy change -5 ± 3 kJ/mol
2. CC(C)=C1CN[C@@H](N)[C@@H](O)C1; energy change -37 ± 3 kJ/mol
3. C=O.CC(C)=C(C)C/N=C/N; energy change 83 ± 3 kJ/mol

---

Reactions of C=N/C=C(\CC)N=C
1. C=NC1CN=C1CC; energy change 20 ± 2 kJ/mol
2. C=NC1(CC)C=NC1; energy change 38 ± 2 kJ/mol
3. C=C.C=NC=C=NC; energy change 157 ± 2 kJ/mol
4. C=NC1C=NCCC1; energy change -60 ± 2 kJ/mol
5. C=N/C=C1\CCCN1; energy change -67 ± 2 kJ/mol
6. CCC1(/C=N/C)C=N1; energy change 67 ± 2 kJ/mol

---

Reactions of C=NC(CF)C(C)=O
1. C#N.C/C(O)=C/CF; energy change 41 ± 2 kJ/mol
2. C=C1OCNC1CF; energy change 9 ± 2 kJ/mol
3. CC1OCN=C1CF; energy change -20 ± 2 kJ/mol
4. C=NC(=C)C(C)=O.F; energy change 35 ± 2 kJ/mol
5. C=N/C(CF)=C(\C)O; energy change 27 ± 2 kJ/mol
6. C/N=C/CF.C=C=O; energy change 111 ± 2 kJ/mol
7. C=[N+]1C/C1=C(\C)[O-].F; energy change 238 ± 2 kJ/mol
8. C[C@@H]1OC=N[C@@H]1CF; energy change -49 ± 2 kJ/mol

---

Reactions of C#C[C@@](O)(F)[C@H](C)ON
1. C#CC(=O)C(C)ON.F; energy change 43 ± 3 kJ/mol
2. CC(ON)C(F)=C=CO; energy change 19 ± 3 kJ/mol
3. C=C1O[C@]1(F)[C@H](C)ON; energy change 18 ± 3 kJ/mol
4. C#CC(O)(F)C=C.NO; energy change 89 ± 3 kJ/mol
5. C#C.CC(ON)C(=O)F; energy change 19 ± 3 kJ/mol

---

Reactions of C[C@@H]1N[C@@H]2C[C@H]1CO2
1. C[C@@H]1N=CC[C@H]1CO; energy change 1 ± 2 kJ/mol
2. C[C@@H]1NC=C[C@H]1CO; energy change 22 ± 2 kJ/mol
3. C[C@@H]1NCC[C@H]1C=O; energy change -2 ± 2 kJ/mol
4. C.C1=N[C@@H]2C[C@H]1CO2; energy change 88 ± 2 kJ/mol
5. C/C=N/C1CCCO1; energy change 22 ± 2 kJ/mol